Calculated reaction energies (gas phase, no zero-point energy; from a machine-learned potential, ±0.6 kcal/mol)

reaction, reaction energy (kcal/mol)
CN1CP(C)OC1(C)C -> C=C(C)N(C)CP(C)O | +12.3
CN1CP(C)OC1(C)C -> C=PCN(C)C(C)(C)O | +35.9
CN1CP(C)OC1(C)C -> C=C(C)OP(C)CNC | +19.2